Isomers, calculated energies in kcal/mol (electronic energies, gas phase; best shapes found; from a machine-learned potential, ±0.5 kcal/mol)

| isomer | energy |
|---|---|
| CCc1c(N)sc(C)c1C | 0.0 |
| CCC1C(=N)SC(C)=C1C | 5.7 |
| CC/C(C=N)=C(\C)C(C)=S | 29.9 |

---

| isomer | energy |
|---|---|
| FC1=NCC[Si]12CS2 | 0.0 |
| FC1=NCC[SiH]1C=S | 22.3 |
| CS[Si]1=CCN=C1F | 24.9 |
| C=[S+][Si-]1CCN=C1F | 44.7 |

---

| isomer | energy |
|---|---|
| CB1C=C(C)CC1 | 0.0 |
| CB1CC=C(C)C1 | 6.2 |
| C=C(C)/C=C/BC | 27.2 |
| C=C(C)C1CB1C | 41.7 |
| C/B=C/C=C(C)C | 42.0 |
| C=BCC=C(C)C | 47.2 |

---

| isomer | energy |
|---|---|
| CCC(=O)C(C)C(C)C | 0.0 |
| C=C(OC)C(C)C(C)C | 22.4 |
| CO[C@@]1(C)C[C@H](C)[C@@H]1C | 27.7 |
| CO[C@@H]1C[C@]1(C)C(C)C | 33.3 |